Lowest calculated barriers found (gas phase, no zero-point energy; products apart)

reaction, barrier, reaction energy (kJ/mol)
C=COC(/C=C/OC(F)(F)F)C(=O)O>>O=CCC(/C=C/C(=O)O)OC(F)(F)F  127 ± 4  -86 ± 4
C=COC(/C=C/OC(F)(F)F)C(=O)O>>C[C@@H]1OC(=O)[C@H](/C=C/OC(F)(F)F)O1  192 ± 4  -65 ± 4
C=COC(/C=C/OC(F)(F)F)C(=O)O>>O=CCO/C(O)=C\C=C\OC(F)(F)F  197 ± 4  +68 ± 4
C=COC(/C=C/OC(F)(F)F)C(=O)O>>C=COC/C=C/OC(F)(F)F.O=C=O  325 ± 4  -33 ± 4
C=COC(/C=C/OC(F)(F)F)C(=O)O>>C#C.O=C(O)C(O)/C=C/OC(F)(F)F  350 ± 4  +135 ± 4
CCC(O)OC#CF>>CCC=O.O=C=CF  90 ± 2  -93 ± 2
CCC(O)OC#CF>>C/C=C\O.O=C=CF  132 ± 2  -57 ± 2
CCC(O)OC#CF>>C/C=C/O.O=C=CF  136 ± 2  -56 ± 2
CCC(O)OC#CF>>CCC=O.OC#CF  177 ± 2  +56 ± 2
CCC(O)OC#CF>>CC/C(O)=[O+]\[C-]=C\F  188 ± 2  +31 ± 2
C=COC(C=C)c1ccc(C(F)(F)F)cc1>>O=CCC/C=C/c1ccc(C(F)(F)F)cc1  135 ± 5  -85 ± 5
C=COC(C=C)c1ccc(C(F)(F)F)cc1>>C/C=C/c1ccc(C(F)(F)F)cc1.C=C=O  197 ± 5  +1 ± 5
C=COC(C=C)c1ccc(C(F)(F)F)cc1>>C=C=Cc1ccc(C(F)(F)F)cc1.CC=O  223 ± 5  +56 ± 5
C=COC(C=C)c1ccc(C(F)(F)F)cc1>>C=C[C@@H]1OC=C[C@@H]2C=C1CC=C2C(F)(F)F  383 ± 5  +200 ± 5